Calculated relative energies of isomers, kcal/mol (gas phase, no zero-point energy; best shapes found; machine-learned potential)

CC/C(C#N)=C/C#N  0.0
CC=C=C=NC1C=N1  83.2 ± 0.6
CCC#C/N=C1C=N\1  86.3 ± 0.6
CCC=C=NC1=C=N1  98.1 ± 0.6

C=C(C=S)C(=O)OC  0.0
COC#CCSC=O  42.8 ± 0.6
C=C=C(OC)OC=S  50.1 ± 0.6
C#C[C@]1(OC)O[C@@H]1S  59.2 ± 0.6

CC(=O)NC(=S)Cc1ccc(F)cc1  0.0
C/C(O)=N\C(=S)Cc1ccc(F)cc1  11.3 ± 1.0
CC1=NC(=S)C[C@H]2C=CC(F)=C[C@@H]2O1  43.5 ± 1.0

CSCSC(=O)Br  0.0
CS(=O)CC(=S)Br  32.3 ± 0.5
CS(=O)/C=C(\S)Br  36.3 ± 0.5
C[S+](O)/C=C(/[S-])Br  44.3 ± 0.5
[CH2-][S+]1CC(S)(Br)O1  57.0 ± 0.5
[CH2-][S+](O)CC(=S)Br  60.4 ± 0.5

OB(O)C(=S)COc1ccccc1  0.0
OB(O)C1=COC2(C=CC=CC2)S1  9.1 ± 0.9
OB(O)C1=CO[C@H]2C=CC=C[C@H]2S1  9.9 ± 0.9
OB(O)[C@]12COC3=C[C@H](C=C[C@H]31)S2  31.1 ± 1.0
OB1O[C@H]2C=CC=C[C@@H]2OCC1=S  33.1 ± 0.9

N=N/C=C(/O)C=O  0.0
[NH-]/[NH+]=C/C(O)=C=O  31.7 ± 0.5
N=N/C=C(/O)[C]O  46.9 ± 0.5